Isomers, calculated energies in eV (gas phase, no zero-point energy; best shapes found; ±0.03 eV)

CN(C)CNC(=O)C(N)F  0.00
CN1CN[C@@](O)([C@H](N)F)C1  0.27
C[NH+](C)C/N=C(\[O-])C(N)F  1.17

C[C@@H]1C[C@H](Cl)C(=C=S)C1=S  0.00
CC1=C(S)C(=C=S)C(Cl)C1  0.15
CC1=C2SS[C][C@H]2[C@@H](Cl)C1  0.84

C=C(O[SiH3])C(C)(C)OC  0.00
COC(C)(C)/C=C/O[SiH3]  0.15
COC(C)(C)/C=C\O[SiH3]  0.18
COC(C)(C)C(=O)C[SiH3]  0.38
COC(C)(C)[C@@H]1O[C@H]1[SiH3]  1.66

CC(C)(C)CNC(=O)C(N)[SiH3]  0.00
CC(C)(C)CN/C(=C\N)O[SiH3]  0.14
CC(C)(C)CN/C(O)=C(\N)[SiH3]  0.87
CC(C)(C)C/[NH+]=C(\O)C(N)[SiH2-]  1.88